Computed reactions, easiest found (electronic energies, gas phase; reactants and products apart; closed-shell steps only; machine-learned potential)

**C/C=C\N1CO1.N=C1CC=CO1**
* C/C=C\N=C/O.N=C1CC=CO1, barrier 121 ± 9 kJ/mol, ΔE = -236 ± 4 kJ/mol
* C=C[C@@H](N1CO1)[C@@]1(N)CC=CO1, barrier 197 ± 4 kJ/mol, ΔE = -49 ± 4 kJ/mol  (addition)

**O[C@@H]1C=C[C@@H](Br)[C@H]1S**
* Br.OC1=CC=CC1S, barrier 150 ± 3 kJ/mol, ΔE = 60 ± 3 kJ/mol  (loss of hydrogen bromide)
* O[C@H]1[C@@H]2S[C@H]1C[C@H]2Br, barrier 256 ± 9 kJ/mol, ΔE = 16 ± 2 kJ/mol
* O.SC1=CC=CC1Br, barrier 277 ± 2 kJ/mol, ΔE = 38 ± 2 kJ/mol  (loss of water)
* O.SC1C=CC=C1Br, barrier 285 ± 2 kJ/mol, ΔE = 51 ± 2 kJ/mol  (loss of water)
* S[C@H]1[C@@H]2O[C@@H]2C[C@H]1Br, barrier 319 ± 2 kJ/mol, ΔE = 46 ± 3 kJ/mol
* O=C/C=C\C(Br)CS, barrier 395 ± 2 kJ/mol, ΔE = 33 ± 2 kJ/mol

**C=C1[C@@H](C)C[C@@H](C)P1NC**
* C=N.CC1=P[C@H](C)C[C@@H]1C, barrier 199 ± 3 kJ/mol, ΔE = 106 ± 3 kJ/mol
* C=CC(C)C/C(C)=P/NC, barrier 326 ± 9 kJ/mol, ΔE = 87 ± 3 kJ/mol

**C=C1N=C(C)[C@@H](C)[C@]1(C)O**
* C=C1N=C(C)C(C)C1=C.O, barrier 280 ± 3 kJ/mol, ΔE = 54 ± 3 kJ/mol  (loss of water)
* C=C/C(C)=N\C(C)=C(\C)O, barrier 292 ± 3 kJ/mol, ΔE = 75 ± 3 kJ/mol
* CC1=NC(C)=C(C)C1(C)O, barrier 305 ± 3 kJ/mol, ΔE = -7 ± 3 kJ/mol  ([1,5] hydrogen shift)
* C=C(/N=C(/C)CC)C(C)=O, barrier 359 ± 3 kJ/mol, ΔE = 37 ± 3 kJ/mol

**NN1C=CNC1(N)NS**
* [NH-]/C=C\N(N)/C(N)=[NH+]/S, barrier 111 ± 3 kJ/mol, ΔE = 73 ± 3 kJ/mol  (ring opening)
* N[N-]/C=C\N/C(N)=[NH+]/S, barrier 142 ± 3 kJ/mol, ΔE = 114 ± 3 kJ/mol  (ring opening)
* N.NC1(NS)N=CC=N1, barrier 186 ± 3 kJ/mol, ΔE = -59 ± 3 kJ/mol  (loss of ammonia)

**C#CCP.C/N=C1\N=CC1=O**
* C/N=C1\NC(C=C=CP)C1=O, barrier 82 ± 3 kJ/mol, ΔE = -133 ± 3 kJ/mol  (addition)
* C=NC1(C(=C)CP)N=CC1=O, barrier 138 ± 3 kJ/mol, ΔE = -151 ± 3 kJ/mol  (addition)
* CN1C=C(CP)C2N=C1C2=O, barrier 155 ± 3 kJ/mol, ΔE = -1 ± 3 kJ/mol  ([4+2] cycloaddition)
* C/N=C1\N=CC1OC=C=CP, barrier 187 ± 3 kJ/mol, ΔE = -16 ± 3 kJ/mol  (addition)
* C/N=C1/C2=CN1C(CP)=CO2, barrier 279 ± 9 kJ/mol, ΔE = 186 ± 3 kJ/mol  ([4+2] cycloaddition)